Isomers, calculated energies in kcal/mol (gas phase, no zero-point energy; best shapes found; machine-learned potential, ±0.6 kcal/mol)

COC=C=C(N)Cl  0.0
C#CC(N)(Cl)OC  1.1
COC1(N)C=C1Cl  18.3
ClC12[NH2+][C-]1CCO2  31.2

---

CCC1=NCC(P)C1  0.0
C/C=C\N1CC(C)P1  17.9
CC=C=NCC(C)P  29.1

---

CON=C=NCC(F)N(C)O  0.0
CON[C@]12N[C@H]1[C@@H](F)N(C)O2  1.1
CO/N=C1\N[C@H]1[C@@H](F)N(C)O  11.3

---

CC(NN)C(=O)[SiH2]OCBr  0.0
C/C(NN)=C(/O)[SiH2]OCBr  0.7
C/C(NN)=C(\O)[SiH2]OCBr  5.0